Computed reactant, transition state and product (electronic energies, gas phase; machine-learned potential, ±0.7 kcal/mol)

C=CO[C@H](C)[C@]1(F)N=C1N → C=COC(C)/C(F)=N\[C]N (ring opening)

19
reactant, positions in Å
C -0.652 2.761 2.015
C -0.335 1.571 1.518
O 0.445 1.457 0.403
C 0.681 0.134 -0.046
C 1.737 0.228 -1.124
C -0.587 -0.509 -0.554
F -1.164 0.251 -1.540
N -1.531 -1.192 0.361
C -0.912 -1.891 -0.506
N -0.772 -3.151 -0.939
H -0.316 3.671 1.544
H -1.262 2.818 2.902
H -0.673 0.640 1.954
H 1.032 -0.483 0.788
H 2.632 0.694 -0.718
H 1.368 0.833 -1.949
H 1.993 -0.763 -1.496
H -1.479 -3.814 -0.670
H -0.343 -3.293 -1.834

19
transition state, 30.7 kcal/mol above the reactant
C -0.559 2.729 2.117
C -0.255 1.579 1.526
O 0.415 1.542 0.337
C 0.624 0.237 -0.190
C 1.581 0.390 -1.349
C -0.716 -0.343 -0.599
F -1.376 0.500 -1.393
N -1.448 -1.310 -0.049
C -0.448 -2.139 -0.352
N -0.766 -3.378 -0.687
H -0.299 3.676 1.669
H -1.076 2.715 3.062
H -0.513 0.616 1.951
H 1.026 -0.429 0.573
H 2.493 0.867 -0.997
H 1.137 1.016 -2.120
H 1.817 -0.585 -1.765
H -1.730 -3.678 -0.721
H -0.050 -4.042 -0.906

19
product, 9.4 kcal/mol relative to the reactant
C -0.292 2.716 2.169
C -0.038 1.573 1.541
O 0.450 1.554 0.263
C 0.455 0.272 -0.336
C 1.172 0.399 -1.662
C -0.950 -0.247 -0.499
F -1.807 0.658 -0.978
N -1.376 -1.392 -0.218
C -0.698 -2.380 0.407
N -0.424 -3.388 -0.402
H -0.144 3.667 1.681
H -0.650 2.692 3.184
H -0.185 0.602 2.001
H 0.965 -0.448 0.315
H 2.175 0.785 -1.495
H 0.635 1.084 -2.312
H 1.242 -0.574 -2.148
H -0.688 -3.406 -1.380
H 0.020 -4.205 -0.026

Bond lengths, start to saddle to product (Å; atoms in order): C6–C9 1.42, 1.83, 2.33